Computed reactions and their energies (gas phase, electronic energies; products apart, ions in contact; from a machine-learned potential)

From FCC1(CS)C=COC1

| product | reaction energy (kcal/mol) | kind |
|---|---|---|
| FC[C@@]12CO[C@@H](C1)SC2 | -12.8 ± 0.6 |  |
| C=S.FCC1=CCOC1 | 32.6 ± 0.7 |  |
| C=S.FCC1C=COC1 | 28.3 ± 0.6 |  |
| FC[C@@]12COC[C@@H]1[C@H]2S | 8.8 ± 0.6 |  |
| C[S-].FCC1=CC=[O+]C1 | 61.1 ± 2.1 |  |

---

From O=NC(O)N1C=C1S

| product | reaction energy (kcal/mol) | kind |
|---|---|---|
| OC1N=CC(=[SH+])O[N-]1 | -46.1 ± 0.6 | [1,4] shift of a group |
| [O-][N+]1=C(S)C=NC1O | -81.2 ± 0.6 | [1,3] shift of a group |
| O/C=N/OC1(S)C=N1 | -42.0 ± 0.6 | [3,3] sigmatropic shift |
| O=CN=O.SC1=NC1 | -13.6 ± 2.1 |  |

---

From F[C@@H]1NNP2C[C@]12Br

| product | reaction energy (kcal/mol) | kind |
|---|---|---|
| C=C1C(F)NNP1Br | -22.0 ± 0.6 |  |
| BrC12C=NNP1C2.F | -1.5 ± 0.6 | loss of hydrogen fluoride |
| F[C@@H]1NN=PC[C@@H]1Br | -10.3 ± 0.6 |  |
| FCP1NNC=C1Br | 2.4 ± 0.6 |  |

---

From N#COC(O)C=C=C=S

| product | reaction energy (kcal/mol) | kind |
|---|---|---|
| N=C=O.O=CC=C=C=S | -16.1 ± 0.6 | loss of isocyanic acid |
| O=C=NC(=C=S)/C=C/O | -33.4 ± 0.6 | [3,3] sigmatropic shift |
| O=C=NC(=C=S)/C=C\O | -35.3 ± 0.6 | [3,3] sigmatropic shift |